[1,5] shift of a group, calculated (electronic energies, gas phase; closed-shell steps only; machine-learned potential)

(reaction energy, barrier; kcal/mol)
- CC(=O)SC1=CC1=N → CC(=O)NC1=CC1=S: -19 ± 1, 28 ± 1
- C=C/C(C)=C(\S)NBr → C/C(=C/CBr)C(=N)S: -27 ± 1, 29 ± 2
- CC(C)(C)C1C=CC(C2CCC2)=[O+]1 → CC(C)(C)C1C=[O+]C(C2CCC2)=C1: 20 ± 1, 31 ± 1
- CC(=O)C1=COC1CN → CC1=C(C=O)C(CN)O1: -1 ± 1, 32 ± 1
- C[C@](N)(F)C1=CO[C@@H]1CS → C[C@@]1(F)[NH2+][C@@H](CS)/C1=C\[O-]: 17 ± 1, 46 ± 1
- C=C=C=C(CCl)C(C)P → C=C(C#CCCl)C(C)P: -6 ± 1, 54 ± 1
- C=N/C(C)=C(/NC)C(=C)F → C=C=C(NC)/C(C)=N\CF: 9 ± 1, 55 ± 1
- C=CC1=C(OC)CCC1(C)Br → CC/C=C1\C(=O)CCC1(C)Br: -22 ± 1, 56 ± 1
- CNC/C=C/N=C/N → C=C/C=N/C(N)NC: 5 ± 1, 93 ± 1
- C#CC1=CC1C → CC=C=C1C=C1: 8 ± 1, 103 ± 1